Reactions found by calculation (gas phase, electronic energies; reactants and products apart; from a machine-learned potential, ±0.6 kcal/mol)

C[NH:6]C.C[S:4]([CH:3]1[CH2:1][O:2]1)=[O:5] → C[N:6](C)[CH2:1][CH:3]=[O:2].C[S:4][OH:5] (exchange): broken C1–O2, C3–S4, N6–H7; formed C1–N6, O5–H7; barrier 11.1 kcal/mol, ΔE -25.2 kcal/mol

CN[CH3:3].CS(=O)C1[CH2:1][O:2]1 → CN[CH2:3][O:2]C(S(C)=O)[CH3:1] (two become one): broken C1–O2, C3–H4; formed C1–H4, O2–C3; barrier 58.9 kcal/mol, ΔE -35.9 kcal/mol